Computed reactions, easiest found (gas phase, electronic energies; reactants and products apart; closed-shell steps only; from a machine-learned potential)

{
 "reactant": "C=CCN=N.P/C=C/CC=S",
 "reactions_kcal_mol": [
  {
   "product": "N=NCCCS/C=C/C=C/P",
   "barrier": 22.1,
   "reaction_energy": -30.0,
   "error": 0.8,
   "type": "addition"
  },
  {
   "product": "C[C@H](CN=N)[C@H](C=P)CC=S",
   "barrier": 27.6,
   "reaction_energy": -26.2,
   "error": 0.8,
   "type": "addition"
  },
  {
   "product": "N=NCCCC(C=P)CC=S",
   "barrier": 29.5,
   "reaction_energy": -27.1,
   "error": 0.8,
   "type": "addition"
  }
 ]
}


{
 "reactant": "C=C([C@H](C)O)[C@H](F)COC",
 "reactions_kcal_mol": [
  {
   "product": "COC[C@@H](F)[C@]1(C)O[C@H]1C",
   "barrier": 69.8,
   "reaction_energy": 7.8,
   "error": 0.7
  },
  {
   "product": "C[C@H](O)[C@@]1(C)COC[C@H]1F",
   "barrier": 72.2,
   "reaction_energy": -19.9,
   "error": 2.1
  },
  {
   "product": "C.C=C(C=O)C(F)COC",
   "barrier": 92.1,
   "reaction_energy": 8.7,
   "error": 0.7,
   "type": "loss of methane"
  },
  {
   "product": "C#CC(F)COC.CCO",
   "barrier": 111.6,
   "reaction_energy": 42.4,
   "error": 2.1,
   "type": "loss of ethanol"
  }
 ]
}


{
 "reactant": "C=C=C(C)/N=C(/N)N=C",
 "reactions_kcal_mol": [
  {
   "product": "C=C1CN=C(N)N=C1C",
   "barrier": 19.2,
   "reaction_energy": -42.3,
   "error": 0.7,
   "type": "ring closure (ring of 6)"
  }
 ]
}


{
 "reactant": "CNC[C@H]1OC[SiH2][C@]1(C)ON",
 "reactions_kcal_mol": [
  {
   "product": "CNCC(OC[SiH2]N)C(C)=O",
   "barrier": 32.2,
   "reaction_energy": -58.0,
   "error": 0.8
  },
  {
   "product": "C[NH2+]C[C-]1OC[SiH2]C1(C)ON",
   "barrier": 69.5,
   "reaction_energy": 61.9,
   "error": 0.8,
   "type": "[1,3] hydrogen shift"
  }
 ]
}


{
 "reactant": "C/C=C(/S)CCCS",
 "reactions_kcal_mol": [
  {
   "product": "CCC(=S)CCCS",
   "barrier": 56.3,
   "reaction_energy": -4.0,
   "error": 0.6,
   "type": "[1,3] hydrogen shift"
  },
  {
   "product": "C=C(S)CC.C=CS",
   "barrier": 57.7,
   "reaction_energy": 24.5,
   "error": 0.6
  },
  {
   "product": "CC[C@]1(S)CC[C@@H]1S",
   "barrier": 93.4,
   "reaction_energy": 2.5,
   "error": 0.6
  }
 ]
}


{
 "reactant": "O/C(=N\\C(O)O)C(O)O",
 "reactions_kcal_mol": [
  {
   "product": "O.O=C(/N=C/O)C(O)O",
   "barrier": 19.7,
   "reaction_energy": 4.9,
   "error": 0.7,
   "type": "loss of water"
  },
  {
   "product": "N=C(O)C(O)O.O=CO",
   "barrier": 41.2,
   "reaction_energy": 1.6,
   "error": 0.6,
   "type": "loss of formic acid"
  },
  {
   "product": "O.O=C/C(O)=N/C(O)O",
   "barrier": 48.5,
   "reaction_energy": 12.9,
   "error": 0.6,
   "type": "loss of water"
  },
  {
   "product": "O=C(N=C(O)O)C(O)O.[H][H]",
   "barrier": 52.2,
   "reaction_energy": 6.4,
   "error": 0.6,
   "type": "loss of hydrogen"
  }
 ]
}


{
 "reactant": "C[C@H]1C=C[C@@](O)(Br)P1CF",
 "reactions_kcal_mol": [
  {
   "product": "Br.CC1C=CC(=O)P1CF",
   "barrier": 22.1,
   "reaction_energy": 3.6,
   "error": 0.8,
   "type": "loss of hydrogen bromide"
  },
  {
   "product": "C[C@H]1C=C[C@](O)(CF)P1Br",
   "barrier": 30.7,
   "reaction_energy": -21.0,
   "error": 0.8
  },
  {
   "product": "C[C@H]1[C@@H](/C=C(/O)Br)P1CF",
   "barrier": 64.2,
   "reaction_energy": 21.5,
   "error": 2.1,
   "type": "[1,3] shift of a group"
  },
  {
   "product": "Cc1ccc(Br)p1CF.O",
   "barrier": 67.0,
   "reaction_energy": 6.0,
   "error": 0.8,
   "type": "loss of water"
  },
  {
   "product": "C[C@H]1C[C@@H]2O[C@]2(Br)P1CF",
   "barrier": 69.9,
   "reaction_energy": 10.4,
   "error": 0.7
  },
  {
   "product": "CC(/C=C\\C(=O)Br)PCF",
   "barrier": 79.0,
   "reaction_energy": 4.0,
   "error": 0.7
  }
 ]
}


{
 "reactant": "CC1(C)OCOC(=O)C1CS",
 "reactions_kcal_mol": [
  {
   "product": "C=O.CC(C)=CCS.O=C=O",
   "barrier": 59.2,
   "reaction_energy": 16.5,
   "error": 0.8
  },
  {
   "product": "C=C(C)C(CS)C(=O)OCO",
   "barrier": 66.5,
   "reaction_energy": 7.1,
   "error": 0.8
  },
  {
   "product": "C=C(C)OCO/C(O)=C/CS",
   "barrier": 67.3,
   "reaction_energy": 40.6,
   "error": 0.8
  },
  {
   "product": "CC(C)(OC=O)C(C=O)CS",
   "barrier": 68.4,
   "reaction_energy": 8.5,
   "error": 0.8
  }
 ]
}


{
 "reactant": "CC/C(SC)=C(/Cl)C(N)S",
 "reactions_kcal_mol": [
  {
   "product": "CC/C(SC)=C(/Cl)C([NH3+])[S-]",
   "barrier": 30.6,
   "reaction_energy": 20.0,
   "error": 0.7,
   "type": "[1,3] hydrogen shift"
  },
  {
   "product": "CC/C(=C/Cl)SC.NC=S",
   "barrier": 66.6,
   "reaction_energy": 7.4,
   "error": 0.7
  }
 ]
}


{
 "reactant": "CC(C)(C)[C@]1(C)CN[C@H]1S",
 "reactions_kcal_mol": [
  {
   "product": "CC(C)(C)[C@]1(C)C[NH2+][C@H]1[S-]",
   "barrier": 29.4,
   "reaction_energy": 15.2,
   "error": 0.7,
   "type": "[1,3] hydrogen shift"
  },
  {
   "product": "C=C(C)C(C)(C)C.N=CS",
   "barrier": 58.7,
   "reaction_energy": 9.4,
   "error": 2.1,
   "type": "retro-[2+2] cycloaddition"
  },
  {
   "product": "CC(CNC=S)C(C)(C)C",
   "barrier": 63.5,
   "reaction_energy": -20.5,
   "error": 0.7
  },
  {
   "product": "C/C(=C/S)C(C)(C)C.C=N",
   "barrier": 66.9,
   "reaction_energy": 18.3,
   "error": 2.1,
   "type": "retro-[2+2] cycloaddition"
  },
  {
   "product": "CC(C)(C)C(C)(C=N)CS",
   "barrier": 70.5,
   "reaction_energy": -8.0,
   "error": 2.1
  },
  {
   "product": "CC(C)(C)C1(C)CN1CS",
   "barrier": 106.5,
   "reaction_energy": 8.9,
   "error": 2.1
  }
 ]
}


{
 "reactant": "O=C(F)[Si@H]1C[C@@H]1F",
 "reactions_kcal_mol": [
  {
   "product": "F[C@H]1C[Si@@H]1F.[C-]#[O+]",
   "barrier": 15.0,
   "reaction_energy": -29.1,
   "error": 0.5,
   "type": "loss of carbon monoxide"
  },
  {
   "product": "F.O=C=[Si]1CC1F",
   "barrier": 49.3,
   "reaction_energy": 19.2,
   "error": 0.5,
   "type": "loss of hydrogen fluoride"
  },
  {
   "product": "C=C(F)/[SiH]=C(\\O)F",
   "barrier": 50.5,
   "reaction_energy": 25.6,
   "error": 0.5
  },
  {
   "product": "O/C(F)=[Si]1/CC1F",
   "barrier": 60.5,
   "reaction_energy": 34.0,
   "error": 0.5,
   "type": "[1,3] hydrogen shift"
  },
  {
   "product": "F.O=C(F)[SiH]1C=C1",
   "barrier": 61.9,
   "reaction_energy": 9.2,
   "error": 0.5,
   "type": "loss of hydrogen fluoride"
  }
 ]
}


{
 "reactant": "F[Si]1(F)C=CSC1=S",
 "reactions_kcal_mol": [
  {
   "product": "F[Si]1(F)C(=S)C1C=S",
   "barrier": 60.4,
   "reaction_energy": 56.8,
   "error": 0.6,
   "type": "[1,3] shift of a group"
  },
  {
   "product": "C#C.F[Si]1(F)SC1=S",
   "barrier": 61.4,
   "reaction_energy": 57.7,
   "error": 0.6,
   "type": "loss of acetylene"
  },
  {
   "product": "F[Si]1(F)C(=S)[C@H]2S[C@H]21",
   "barrier": 70.9,
   "reaction_energy": 22.5,
   "error": 2.1
  },
  {
   "product": "C#C[Si](F)(F)C(=S)S",
   "barrier": 88.2,
   "reaction_energy": 26.3,
   "error": 2.1
  },
  {
   "product": "F[Si]1(F)C=[C-][S+]=C1S",
   "barrier": 96.2,
   "reaction_energy": 59.2,
   "error": 2.1,
   "type": "[1,4] hydrogen shift"
  }
 ]
}